Easiest reactions found, calculated (gas phase, electronic energies; reactants and products apart; closed-shell steps only)

# C1CC12ONS2
1. [NH+]#S1=C([O-])CC1; Ea = 23.8 ± 2.0 kcal/mol; energy change -46.5 ± 0.4 kcal/mol
2. CCC1=S=NO1; Ea = 53.1 ± 0.4 kcal/mol; energy change -15.6 ± 0.4 kcal/mol

---

# CN(N)C(C)(C=O)CBr
1. C/C(=C\O)CBr.C=NN; Ea = 48.2 ± 0.6 kcal/mol; energy change 15.5 ± 0.6 kcal/mol
2. [CH]N(N)C(C)(CO)CBr; Ea = 68.4 ± 0.7 kcal/mol; energy change 33.4 ± 0.6 kcal/mol

---

# CC/C=C/[C@@H]1C[C@@H]1CF
1. CCC/C=C\C=C/CF; Ea = 65.7 ± 2.1 kcal/mol; energy change -6.2 ± 0.6 kcal/mol

---

# C[C@@]1(F)CO[C@](C)(C=O)C1
1. CC1=CC(C)(C=O)OC1.F; Ea = 59.2 ± 0.7 kcal/mol; energy change 14.8 ± 0.7 kcal/mol  (loss of hydrogen fluoride)
2. C=C1COC(C)(C=O)C1.F; Ea = 65.7 ± 0.7 kcal/mol; energy change 18.6 ± 0.7 kcal/mol  (loss of hydrogen fluoride)
3. C=C(C=O)CC(C)(F)CO; Ea = 67.2 ± 0.7 kcal/mol; energy change 10.1 ± 0.7 kcal/mol
4. C=C1CC(C)(F)CO1.C=O; Ea = 81.3 ± 0.7 kcal/mol; energy change 29.6 ± 0.7 kcal/mol  (loss of formaldehyde)

---

# FCC1(Br)CO1.O/C=C/Cl
1. O=C(CF)C[C@@H](O)[C@H](Cl)Br; Ea = 55.1 ± 0.7 kcal/mol; energy change -50.1 ± 0.7 kcal/mol

---

# C[C@@H]1O[C@@](O)(Cl)[C@H]1N
1. C[C@@H]1OC(=O)[C@H]1N.Cl; Ea = 19.4 ± 0.6 kcal/mol; energy change -2.0 ± 0.6 kcal/mol  (loss of hydrogen chloride)
2. C[C@H](O)[C@H](N)C(=O)Cl; Ea = 41.5 ± 0.6 kcal/mol; energy change -15.3 ± 0.6 kcal/mol
3. CC(CN)OC(=O)Cl; Ea = 79.2 ± 0.6 kcal/mol; energy change -16.1 ± 0.6 kcal/mol